Calculated reactions, lowest barriers found (gas phase, electronic energies; relative to the pair in contact; products in contact; ±4 kJ/mol)

Reactant: N#Cc1ccc(CO[N+](=O)[O-])cc1.[Br-]
Product: N#Cc1ccc(CBr)cc1.O=[N+]([O-])[O-]
Barrier: 73 kJ/mol
Reaction energy: 8 kJ/mol

Reactant: N#Cc1ccc(CO[N+](=O)[O-])cc1.[Br-]
Product: N#Cc1ccc(C=O)cc1.O=NO.[Br-]
Barrier: 142 kJ/mol
Reaction energy: -157 kJ/mol